Loss of propene: 4 computed examples (gas phase, electronic energies; products apart; closed-shell steps only)

(barrier, reaction energy; kJ/mol)
- C=CC[C@](F)(NC)[C@H](C)Cl → C/N=C(/F)C(C)Cl.C=CC: 448 ± 3, 95 ± 3
- CCCC1(C)CCCO1 → C=CC.CCCC(C)=O: 393 ± 2, 78 ± 2
- COCC(=C=S)C(C)C → C=CC.COCC#CS: 239 ± 3, 168 ± 3
- COCC(=C=S)C(C)C → C=CC.COCC=C=S: 354 ± 9, 109 ± 3